Calculated barriers (electronic energies, gas phase; relative to separate molecules; closed-shell steps only; machine-learned potential)

reactant: NC1N=C1C(=O)CF
product: N=CC(=N)C(=O)CF
barrier: 19 ± 2 kcal/mol

reactant: NC1N=C1C(=O)CF
product: NC=[N+]=C=C([O-])CF
barrier: 28 ± 1 kcal/mol

reactant: NC1N=C1C(=O)CF
product: N=C([C]N)C(=O)CF
barrier: 39 ± 1 kcal/mol

reactant: NC1N=C1C(=O)CF
product: NC1N=C1/C(O)=C\F
barrier: 71 ± 1 kcal/mol


reactant: OC1C=NC1
product: C=N/C=C/O
barrier: 28 ± 1 kcal/mol

reactant: OC1C=NC1
product: C#N.C=CO
barrier: 54 ± 2 kcal/mol

reactant: OC1C=NC1
product: C=NCC=O
barrier: 59 ± 2 kcal/mol

reactant: OC1C=NC1
product: [C-]#[N+]CCO
barrier: 70 ± 1 kcal/mol

reactant: OC1C=NC1
product: C1N[C@@H]2O[C@H]12
barrier: 74 ± 1 kcal/mol


reactant: CS(=O)CO/C=C/c1ccc(Cl)cc1
product: [CH2-][S+]1COC(Cc2ccc(Cl)cc2)O1
barrier: 63 ± 1 kcal/mol

reactant: CS(=O)CO/C=C/c1ccc(Cl)cc1
product: [CH2-][S+]1COCC(c2ccc(Cl)cc2)O1
barrier: 79 ± 1 kcal/mol


reactant: C#[N+][O-].O=C(CO)OP(=O)(O)O
product: O=C(CO)OP(=O)(O)O/C=N\O
barrier: 10 ± 1 kcal/mol

reactant: C#[N+][O-].O=C(CO)OP(=O)(O)O
product: O=P(O)(O)OC1(CO)OC=NO1
barrier: 24 ± 1 kcal/mol